Loss of methanol, calculated (gas phase, no zero-point energy; products apart; closed-shell steps only; from a machine-learned potential)

barrier, reaction energy in kcal/mol
- COC1CCC(=O)C1 → CO.O=C1C=CCC1: 95.2 ± 0.3, 13.0 ± 0.3
- CON(S)C(C)=C=N → CC(=C=N)N=S.CO: 32.8 ± 0.6, -15.1 ± 2.1
- C#C[C@](C)(N[C@@H](C)N)OC → C#CC(=C)NC(C)N.CO: 56.4 ± 0.7, 15.3 ± 0.7
- CC/N=C(/CC)SOC → C/C=N/C(=S)CC.CO: 63.5 ± 2.1, 0.5 ± 0.6
- COC(C)CC(O)O → C=CCC(O)O.CO: 72.4 ± 0.3, 21.0 ± 0.3
- COC(C)/C(F)=C(/C)C#N → C=C/C(F)=C(/C)C#N.CO: 70.3 ± 0.7, 15.1 ± 0.7
- CON(S)C(C)=C=N → C/C(C#N)=N\S.CO: 36.5 ± 0.6, -49.0 ± 0.6
- COC(O)(NN)OC → CO.CO/C(O)=N/N: 45.4 ± 0.6, 9.7 ± 0.6
- COC(O)(NN)OC → CO.COC(=O)NN: 34.8 ± 0.6, -4.7 ± 0.6
- CO[C@H]1COC(=S)[C@@H](Cl)P1 → CO.S=C1OCC=PC1Cl: 53.9 ± 0.7, 13.1 ± 0.7
- COC1(OC(=O)F)CCC1=O → CO.O=C(F)OC1=CCC1=O: 81.0 ± 0.8, 25.2 ± 0.8
- CCC(=C=O)C(C)OC → C=CC(=C=O)CC.CO: 65.5 ± 0.4, 15.9 ± 0.4